Loss of acetaldehyde, calculated barrier and reaction energy (gas phase, no zero-point energy; products apart; closed-shell steps only; ±0.6 kcal/mol)

(barrier, reaction energy; kcal/mol)
C[Si](O)(C=O)CCO>>CC=O.OCC[Si-]=[OH+]  65.2  45.4
CC(O)C=C=NC(C)(C)C>>C=C=NC(C)(C)C.CC=O  59.7  14.2
C=CC(C)(OCC)SCO>>C/C=C(\C)SCO.CC=O  42.0  2.2
C=NCSCCO>>C=NCS.CC=O  77.2  11.9
C=COC(C)(N)COC>>C=C(N)COC.CC=O  42.0  7.5
C[C@@H](O)[C@@H](C)C=C=C(O)S>>C/C=C/C=C(/O)S.CC=O  41.1  -4.7
CCOP(F)CC>>CC=O.CCPF  69.2  35.3
C=COC(C)(N)COC>>CC=O.COCC(C)=N  33.9  3.9
C=C(NN)C(C)O>>C=CNN.CC=O  99.2  16.3
C#CO[C@@H](C)S[C@@H](C)O>>C#COC(C)S.CC=O  51.2  15.1
COCNC(C)OC>>CC=O.CNCOC  76.0  9.2
C[C@@H](O)[C@@H](C)C=C=C(O)S>>C/C=C\C=C(/O)S.CC=O  38.2  -4.5